Isomers by computed energy, kcal/mol (gas phase, no zero-point energy; best shapes found)

CCC(CON)C(N)=S  0.0
CC/C(CON)=C(/N)S  14.7 ± 0.6
CC/C(CON)=C(/[NH3+])[S-]  28.9 ± 0.6

---

O=[N+]([O-])CSCc1ccccc1  0.0
O=NOCSCc1ccccc1  1.7 ± 0.8
O=NCS(=O)Cc1ccccc1  15.2 ± 0.8
O=[N+](C[S-])OCc1ccccc1  45.7 ± 0.8

---

C=C(OCC)C1=CC1  0.0
CCOC(C)=C1C=C1  12.0 ± 0.3
CCOC1=C2CC2C1  22.5 ± 0.3

---

C=N[C@H]([SiH3])[C@H](Cl)Br  0.0
[SiH3][C@]1([C@H](Cl)Br)CN1  5.6 ± 0.5
[CH2-]/[NH+]=C(\[SiH3])C(Cl)Br  17.6 ± 0.5